Computed reactions, easiest found (electronic energies, gas phase; reactants and products apart; ±3 kJ/mol)

# CN=[N+]=[N-].O=C(F)CO
→ CN1N=NOC1(F)CO: barrier 94 kJ/mol   reaction energy 26 kJ/mol  ([3+2] cycloaddition)
→ CN1N=NC(F)(CO)O1: barrier 160 kJ/mol   reaction energy 91 kJ/mol  ([3+2] cycloaddition)

* * *

# CC(=O)F.COO
→ COOC(C)=O.F: barrier 129 kJ/mol   reaction energy -26 kJ/mol
→ CC(=O)COO.F: barrier 284 kJ/mol   reaction energy 14 kJ/mol

* * *

# COO.O=C(F)Cc1ccccc1
→ COOC(O)(F)Cc1ccccc1: barrier 151 kJ/mol   reaction energy -46 kJ/mol  (addition)

* * *

# C=COC.CS(=O)CC(=O)F
→ COC(C)O[S+](C)/C=C(/[O-])F: barrier 137 kJ/mol   reaction energy -30 kJ/mol  (addition)
→ COC(C)O[S+](C)/C=C(\[O-])F: barrier 140 kJ/mol   reaction energy -30 kJ/mol  (addition)
→ [CH2-][S+](CC(=O)F)OC(C)OC: barrier 202 kJ/mol   reaction energy 28 kJ/mol  (addition)

* * *

# C=COC.O=C(F)CCCl
→ COC(C)O/C(F)=C/CCl: barrier 157 kJ/mol   reaction energy 18 kJ/mol  (addition)
→ COCCO/C(F)=C\CCl: barrier 231 kJ/mol   reaction energy 58 kJ/mol  (addition)
→ CO/C=C\C(O)(F)CCCl: barrier 276 kJ/mol   reaction energy -23 kJ/mol  (addition)
→ COC(Cl)CCCC(=O)F: barrier 290 kJ/mol   reaction energy -113 kJ/mol

* * *

# C=COC.CC(C)CC(=O)F
→ COC(C)O/C(F)=C/C(C)C: barrier 176 kJ/mol   reaction energy 23 kJ/mol  (addition)
→ COCCC(C)(C)CC(=O)F: barrier 396 kJ/mol   reaction energy -76 kJ/mol  (addition)